Calculated reactions (electronic energies, gas phase; from a machine-learned potential, ±2 kJ/mol)

C[C@H:1]1[C:2](=O)[C@:3]1(Cl)[F:4]>>C/[CH:1]=[C:3](\Cl)[C:2](=O)[F:4]
broken C1–C2, C3–F4; formed C2–F4
barrier 146 kJ/mol   ΔE = -195 kJ/mol